Calculated relative energies of isomers, eV (gas phase, electronic energies; best shapes found)

isomer,energy
N=C(N)CC(N)=O,0.00
N=C(N)CC(=N)O,0.59 ± 0.02
N=C(N)/C=C(/N)O,0.84 ± 0.02
N=C1CC(N)(O)N1,1.31 ± 0.02

isomer,energy
C/N=C/C(=N\C)C(O)F,0.00
C=N/C(=C\NC)C(O)F,0.10 ± 0.03
CN[C@H]1CN=C1[C@@H](O)F,0.49 ± 0.03
C=[NH+][CH-]/C(=N\C)C(O)F,0.97 ± 0.03

isomer,energy
C1=C[SiH2]SC=N1,0.00
[SiH3]c1cncs1,0.05 ± 0.02
C1=N[C@H]2[SiH2][C@H]2S1,1.43 ± 0.02
[SiH2]=C1C=NCS1,1.59 ± 0.02
[SiH3]C=C=NC=S,1.86 ± 0.02

isomer,energy
C[C@H](CF)[C@H]1CCC(=O)C1,0.00
C[C@H](CF)[C@H]1CC=C(O)C1,0.55 ± 0.03
C=C(CCC=O)C(C)CF,1.01 ± 0.03
C=C[C@@H](CC=O)[C@H](C)CF,1.12 ± 0.03
C=C(O)C/C=C/C(C)CF,1.20 ± 0.03
C=C(O)CC(=C)C(C)CF,1.24 ± 0.03

isomer,energy
COC(=O)CC(=N)N,0.00
CO/C(O)=C/C(=N)N,0.88 ± 0.02
COC1(O)CC(=N)N1,1.30 ± 0.02

isomer,energy
C=C1OC1(/C=N/O)CC,0.00
C#CC(NO)C(=O)CC,0.01 ± 0.03
C#COC(/C=N/O)CC,0.70 ± 0.03
C#CO/C(=C/NO)CC,1.29 ± 0.03

isomer,energy
CCCOC(=O)CC(C)=O,0.00
CC(=O)CC1(O)CCCO1,0.23 ± 0.02
C/C(O)=C/C1(O)CCCO1,0.53 ± 0.02
C=C(O)CC1(O)CCCO1,0.58 ± 0.02
C=CCC(O)(O)CC(C)=O,0.63 ± 0.02
CC(=O)C/C(O)=C/CCO,0.79 ± 0.02

isomer,energy
C=CC(=O)/N=C(/C)N,0.00
C/C=C1/N=C(C)NO1,1.94 ± 0.02
C=CC1=NC(C)NO1,2.06 ± 0.02

isomer,energy
C=C=C(N)C1=NCCC1,0.00
C=C1CCN2C(=C)C12N,0.71 ± 0.03
C=C=C(N)/C(C)=N/C=C,0.74 ± 0.03
C=C=C(N)C(=C)N1CC1,1.75 ± 0.03

isomer,energy
OC1C=COCO1,0.00
O=C/C=C\OCO,0.23 ± 0.01
O=C[C@H]1CO[C@@H]1O,0.44 ± 0.01